Calculated reactions (gas phase, electronic energies; relative to the pair in contact; machine-learned potential)

# CC(=O)CF.O=P([O-])(O)O
- CC(O)(CF)OP(=O)([O-])O: activation energy 0.21 ± 0.03 eV  (addition)
- C/C(O)=C\F.O=P([O-])(O)O: activation energy 0.85 ± 0.03 eV
- CC(O)(F)COP(=O)([O-])O: activation energy 1.40 ± 0.03 eV

---

# CC(C)(C)CC=O.[F-]
- CC(C)(C)/C=C/[O-].F: activation energy 0.13 ± 0.02 eV  (hydrogen transfer between molecules)

---

# C=CCC(C)=O.[F-]
- C=CCC(=C)[O-].F: activation energy 0.17 ± 0.02 eV  (hydrogen transfer between molecules)
- C=C/C=C(\C)[O-].F: activation energy 0.20 ± 0.02 eV  (hydrogen transfer between molecules)
- C=CCC(C)([O-])F: activation energy 0.30 ± 0.02 eV  (addition)

---

# CC(=O)CF.[F-]
- C=C([O-])CF.F: activation energy 0.11 ± 0.02 eV  (hydrogen transfer between molecules)
- C/C([O-])=C\F.F: activation energy 0.17 ± 0.02 eV  (hydrogen transfer between molecules)
- CF.O=[C-]CF: activation energy 2.82 ± 0.02 eV  (substitution at carbon)

---

# C[Si](C)(C)CC=O.[F-]
- C[Si](C)(C)/C=C/[O-].F: activation energy 0.06 ± 0.02 eV  (hydrogen transfer between molecules)

---

# CC(=O)c1cccs1.[O-]O
- CC(=O)c1[c-]ccs1.OO: activation energy 0.20 ± 0.03 eV  (hydrogen transfer between molecules)

---

# CC(=O)C1CCC1.[OH-]
- C=C([O-])C1CCC1.O: activation energy 0.09 ± 0.01 eV  (hydrogen transfer between molecules)
- C/C([O-])=C/CCCO: activation energy 2.23 ± 0.01 eV
- [CH2-]C(CCO)C(C)=O: activation energy 3.24 ± 0.02 eV
- CC(=O)C(C)CC[O-]: activation energy 3.25 ± 0.02 eV

---

# CC(=O)C(C)C.[OH-]
- C=C([O-])C(C)C.O: activation energy 0.12 ± 0.01 eV  (hydrogen transfer between molecules)